Calculated reaction path (gas phase, no zero-point energy; ±0.6 kcal/mol)

C=CCCOC1CCN1 → C1CCN2CCC2OC1

Reactant (Å):
C 2.339 0.644 -0.662
C 1.642 1.513 -1.394
C 0.287 1.287 -1.996
C -0.397 -0.001 -1.589
O -0.802 0.094 -0.234
C -0.569 -1.028 0.591
C -1.780 -1.337 1.491
C -1.027 -0.562 2.590
N 0.208 -0.705 1.785
H 3.320 0.900 -0.287
H 1.964 -0.339 -0.413
H 2.083 2.483 -1.597
H 0.375 1.309 -3.086
H -0.367 2.120 -1.732
H -1.276 -0.167 -2.217
H 0.274 -0.853 -1.727
H -0.154 -1.838 -0.015
H -1.885 -2.395 1.712
H -2.720 -0.921 1.142
H -1.374 0.466 2.690
H -0.970 -1.027 3.572
H 0.782 0.122 1.686

Transition state (Å), 54.9 kcal/mol above it:
C 1.513 0.301 0.262
C 1.038 1.505 -0.499
C 0.331 1.263 -1.826
C -0.572 0.033 -1.919
O -1.443 -0.196 -0.788
C -0.786 -0.849 0.214
C -1.492 -1.147 1.536
C -0.148 -0.802 2.212
N 0.210 -0.026 0.978
H 2.253 0.565 1.015
H 1.829 -0.619 -0.249
H 1.789 2.289 -0.573
H 1.016 1.132 -2.682
H -0.267 2.146 -2.059
H -1.236 0.118 -2.777
H 0.031 -0.873 -2.051
H -0.254 -1.732 -0.162
H -1.893 -2.146 1.671
H -2.248 -0.394 1.743
H -0.150 -0.192 3.108
H 0.504 -1.664 2.331
H -0.068 1.052 0.825

Product (Å), at -19.0 kcal/mol:
C 1.244 0.579 0.737
C 1.348 1.050 -0.719
C 0.022 1.480 -1.354
C -0.826 0.320 -1.875
O -1.489 -0.440 -0.880
C -0.613 -0.955 0.070
C -1.262 -1.684 1.244
C -0.255 -0.913 2.122
N -0.065 0.024 1.004
H 1.405 1.416 1.419
H 2.038 -0.157 0.936
H 1.773 0.253 -1.333
H 0.244 2.107 -2.221
H -0.568 2.079 -0.660
H -1.619 0.698 -2.517
H -0.188 -0.342 -2.476
H 0.173 -1.549 -0.429
H -1.216 -2.768 1.249
H -2.283 -1.340 1.380
H -0.612 -0.461 3.045
H 0.643 -1.506 2.332
H 2.060 1.875 -0.761

Bond lengths, start to saddle to product (Å; atoms in order): N9-H22 1.01, 1.12, 3.32; C1-N9 3.51, 1.52, 1.45; C2-H22 3.49, 1.78, 1.09